Computed reactions and their energies (gas phase, no zero-point energy; reactants and products apart; closed-shell steps only)

reaction, reaction energy (eV)
C#CC(F)(Cl)C=C=C=O>>C#C/C(F)=C\C(Cl)=C=O,-0.62 ± 0.03
C#CC(F)(Cl)C=C=C=O>>C#CC1(Cl)C=C1C(=O)F,-0.16 ± 0.03
C#CC(F)(Cl)C=C=C=O>>C#CC(=O)C1=CC1(F)Cl,0.38 ± 0.03
C#CC(F)(Cl)C=C=C=O>>O=C=C=CC1(Cl)C=C1F,0.62 ± 0.03
C#CC(F)(Cl)C=C=C=O>>C#CC(Cl)=C=C=C=O.F,0.55 ± 0.03
CCC#CC1COC1>>C=CC#CCC.C=O,0.31 ± 0.02
CCC#CC1COC1>>C=C(C#CCC)CO,-0.59 ± 0.01
CCC(=O)C(O)(CC)CN>>CC[C@]1(O)CN[C@@]1(O)CC,0.76 ± 0.03
CCC(=O)C(O)(CC)CN>>CC.CCC1(O)CNC1=O,0.77 ± 0.03
CCC(=O)C(O)(CC)CN>>CCC(=O)C(=O)CC.CN,0.85 ± 0.03
CCC(=O)C(O)(CC)CN>>C=N.CCC(=O)C(O)CC,1.17 ± 0.03
C#COC1CC1.O=C1COPO1>>C1=C(O/C=C/OC2CC2)OPO1,-0.41 ± 0.04
C=C=C(N)C1CO1>>C=C=C(N)CC=O,-0.92 ± 0.02
C=C=C(N)C1CO1>>C=C1OCC=C1N,-1.84 ± 0.02
C=C=C(N)C1CO1>>C=C/C(N)=C\C=O,-1.83 ± 0.02
C=C=C(N)C1CO1>>C=C=C(N)C(C)=O,-1.36 ± 0.02
C=C=C(N)C1CO1>>C#C/C(N)=C/CO,-0.55 ± 0.02
C=C=C(N)C1CO1>>C#C/C(N)=C/OC,-0.14 ± 0.02
CC(O)/C=C(/O)S>>C/C=C/C(O)=S.O,-0.26 ± 0.02
CC(O)/C=C(/O)S>>C/C=C\C(O)=S.O,-0.12 ± 0.02
CC(O)/C=C(/O)S>>CC(O)C=C=S.O,0.64 ± 0.02
CC(O)/C=C(/O)S>>CC(O)C=C=O.S,0.54 ± 0.02
CC(O)/C=C(/O)S>>C/C=C/C(=O)S.O,-0.29 ± 0.02
CC(O)/C=C(/O)S>>CC(O)CC(=O)S,-0.88 ± 0.02
CC(O)/C=C(/O)S>>C.O/C=C\C(O)=S,-0.35 ± 0.02
N#C[C@]1(CF)S[C@H]1Cl>>N#C/C(CF)=C(/S)Cl,-0.08 ± 0.02
N#C[C@]1(CF)S[C@H]1Cl>>N#C/C(=C\F)C(S)Cl,0.01 ± 0.02
C/N=C(/O)S.ON[C]C1=CC1>>CNC(O)=S.[O-][NH+]=C=C1CC1,-1.23 ± 0.03
C/N=C(/O)S.ON[C]C1=CC1>>C/N=C(/O)S.[O-]/[NH+]=C/C1=CC1,-1.27 ± 0.03
CC(C)(C)OC(=O)O>>CC(C)(C)O.O=C=O,-0.04 ± 0.01
CC(C)(C)OC(=O)O>>C=C(C)C.O=C(O)O,0.75 ± 0.02
CC(C)(C)OC(=O)O>>CC1(C)CC(=O)O1.O,0.98 ± 0.01
C=C1S[C@H](C)NN[C@]1(C)O>>C/C=N/NC(C)(O)C(C)=S,0.19 ± 0.03
C=C1S[C@H](C)NN[C@]1(C)O>>C=C(S)C(C)(O)N/N=C/C,0.32 ± 0.03
C=C1S[C@H](C)NN[C@]1(C)O>>C=CSC(C)N/N=C(/C)O,0.06 ± 0.03
C=C1S[C@H](C)NN[C@]1(C)O>>C=C(SC(C)NN)C(C)=O,0.27 ± 0.03
CN(S)N(C)C1NO1>>CN(S)N(C)/C=[NH+]/[O-],-0.13 ± 0.02
CN(S)N(C)C1NO1>>CN([S-])[NH+](C)C1NO1,1.16 ± 0.02
CN(S)N(C)C1NO1>>CN(S)N(C)C(=N)O,-2.56 ± 0.02
CN(S)N(C)C1NO1>>CN(S)N(C)C(N)=O,-3.34 ± 0.02
CN(S)N(C)C1NO1>>CN(S)N(C)/C=N/O,-0.75 ± 0.02
CC1=C(Br)PC1.NCC1CN1S>>C[C@]1(SN2C[C@@H]2CN)CP[C@@H]1Br,-1.04 ± 0.04